Computed reactions and their energies (gas phase, no zero-point energy; reactants and products apart; from a machine-learned potential, ±0.6 kcal/mol)

From CC(Cl)C=O.c1cc[nH]c1

| product | reaction energy (kcal/mol) | kind |
|---|---|---|
| C/C(Cl)=C\OC1CC=CN1 | 12 | addition |
| C[C@@H](Cl)[C@@H](O)n1cccc1 | -15 | addition |
| C[C@@H](Cl)[C@@H](O)c1ccc[nH]1 | -21 | addition |
| O=C[C@@H](Cl)C[C@H]1C=CCN1 | 6 | addition |
| O=C[C@@H](Cl)C[C@@H]1C=CCN1 | 5 | addition |

From CC(Cl)B(O)O.[SiH4]

| product | reaction energy (kcal/mol) | kind |
|---|---|---|
| CC(Cl)BO.O[SiH3] | 12 |  |
| CC(Cl)B(O)O[SiH3].[H][H] | -17 |  |
| CCB(O)O.[SiH3]Cl | -33 |  |
| CCCl.OB(O)[SiH3] | 9 |  |
| CC([SiH3])(Cl)B(O)O.[H][H] | 6 |  |